Computed reactions, easiest found (gas phase, electronic energies; products apart; closed-shell steps only; machine-learned potential)

Reactions of COC(ON=S)/C(C)=C/S
  CO/C=C(\C)C(S)SN=O   activation energy 25.2 ± 0.7 kcal/mol, ΔE = -5.6 ± 0.7 kcal/mol  ([3,3] sigmatropic shift)
  C=C1[C@@H](OC)ONS[C@@H]1S   activation energy 33.5 ± 0.8 kcal/mol, ΔE = -6.6 ± 0.7 kcal/mol
  COC(=O)/C(C)=C/S.N=S   activation energy 35.1 ± 0.7 kcal/mol, ΔE = -28.2 ± 2.1 kcal/mol

Reactions of C=C(CO)CC(C)(N)O
  C=C(CO)CC(C)=O.N   activation energy 42.7 ± 0.6 kcal/mol, ΔE = 6.4 ± 0.6 kcal/mol  (loss of ammonia)
  C=C(C)CO.CC(N)=O   activation energy 42.8 ± 0.6 kcal/mol, ΔE = -1.9 ± 0.6 kcal/mol
  C=C(CO)CC(C)=N.O   activation energy 53.9 ± 0.6 kcal/mol, ΔE = 12.1 ± 0.6 kcal/mol  (loss of water)
  C=C(/C=C(/C)N)CO.O   activation energy 54.3 ± 0.6 kcal/mol, ΔE = 11.3 ± 0.6 kcal/mol  (loss of water)
  C=C(C)CO.CC(=N)O   activation energy 56.1 ± 0.6 kcal/mol, ΔE = 8.7 ± 0.6 kcal/mol
  C=C(N)CC(=C)CO.O   activation energy 58.8 ± 0.6 kcal/mol, ΔE = 15.6 ± 0.6 kcal/mol  (loss of water)
  C=C(O)CC(=C)CO.N   activation energy 71.0 ± 0.6 kcal/mol, ΔE = 18.3 ± 0.6 kcal/mol  (loss of ammonia)
  C[C@@]1(N)C[C@@H](CO)CO1   activation energy 80.3 ± 0.6 kcal/mol, ΔE = -8.3 ± 0.6 kcal/mol
  C.C=C(CO)CC(=N)O   activation energy 97.9 ± 0.6 kcal/mol, ΔE = 8.1 ± 0.6 kcal/mol  (loss of methane)

Reactions of N#CC(O)C1=NNC=C=C1
  O=CC1=NNC=C=C1.[C-]#[NH+]   activation energy 66.0 ± 0.8 kcal/mol, ΔE = 29.9 ± 0.7 kcal/mol
  N#C[C@@H]1O[C@]12C=C[CH-][NH+]=N2   activation energy 69.0 ± 0.9 kcal/mol, ΔE = -12.3 ± 0.8 kcal/mol
  OC=C=NC1=CNN=C=C1   activation energy 86.7 ± 2.4 kcal/mol, ΔE = 37.9 ± 0.7 kcal/mol  ([3,3] sigmatropic shift)
  N#CC(O)C1=CC#CNN1   activation energy 88.8 ± 0.7 kcal/mol, ΔE = 43.3 ± 0.8 kcal/mol  ([1,5] hydrogen shift)

Reactions of C=C=NC(O)CCO
  CC#N.O=CCCO   activation energy 23.2 ± 0.6 kcal/mol, ΔE = -16.9 ± 0.6 kcal/mol
  CC#N.O/C=C/CO   activation energy 36.2 ± 0.6 kcal/mol, ΔE = -7.1 ± 0.6 kcal/mol
  C=C1NC(O)CCO1   activation energy 51.8 ± 0.6 kcal/mol, ΔE = -20.0 ± 0.6 kcal/mol
  C=C=N.O=CCCO   activation energy 52.4 ± 0.6 kcal/mol, ΔE = 11.0 ± 0.6 kcal/mol
  C#C/N=C\CCO.O   activation energy 64.5 ± 0.6 kcal/mol, ΔE = 26.0 ± 0.6 kcal/mol  (loss of water)